Calculated reaction path (gas phase, no zero-point energy; machine-learned potential, ±0.6 kcal/mol)

C/[O+]=C(/O)CC(F)F → C[OH+]C(=O)CC(F)F ([1,3] hydrogen shift)

Start (Å)
C -0.328 0.995 -0.259
C -0.382 -0.397 -0.780
O -1.454 -0.729 -1.393
O 0.517 -1.279 -0.657
C 1.808 -1.011 0.002
C -0.999 1.048 1.118
F -0.347 0.196 1.946
F -2.267 0.626 1.013
H -0.879 1.637 -0.943
H 0.699 1.337 -0.171
H -1.446 -1.662 -1.669
H 2.379 -0.354 -0.644
H 2.268 -1.986 0.071
H 1.622 -0.590 0.982
H -0.976 2.048 1.543

Saddle point (Å), 46.9 kcal/mol above the start
C -0.462 1.171 -0.198
C -0.540 -0.150 -0.853
O -1.308 -0.586 -1.694
O 0.269 -1.223 -0.560
C 1.688 -1.220 -0.134
C -0.985 1.066 1.237
F -0.170 0.240 1.935
F -2.209 0.514 1.213
H -1.077 1.862 -0.769
H 0.570 1.520 -0.179
H -0.470 -1.633 -1.452
H 2.277 -0.772 -0.926
H 1.926 -2.265 0.009
H 1.730 -0.674 0.800
H -1.024 2.033 1.729

Product (Å), 20.6 kcal/mol from the start
C -0.464 1.165 -0.194
C -0.722 -0.067 -0.983
O -1.469 -0.376 -1.813
O 0.200 -1.257 -0.518
C 1.638 -1.149 -0.176
C -0.980 1.013 1.236
F -0.182 0.153 1.914
F -2.215 0.485 1.199
H -1.014 1.958 -0.697
H 0.596 1.413 -0.181
H 0.012 -1.995 -1.122
H 2.163 -0.695 -1.008
H 1.969 -2.164 0.007
H 1.685 -0.564 0.731
H -1.002 1.963 1.762

Changing bonds at start, saddle and product (Å; atoms numbered as listed): O3–H11 0.97, 1.36, 2.30; O4–H11 2.24, 1.23, 0.97


CC1=NCC(O)=CC1 → CC1=NCC(=O)CC1 ([1,3] hydrogen shift)

Start (Å)
C -1.707 1.870 0.392
C -0.736 0.800 -0.007
N -0.490 0.638 -1.245
C 0.453 -0.377 -1.674
C 1.178 -1.111 -0.597
O 2.114 -1.958 -1.114
C 0.923 -0.943 0.697
C -0.139 0.012 1.134
H -1.201 2.629 0.993
H -2.506 1.455 1.009
H -2.132 2.336 -0.492
H -0.084 -1.095 -2.301
H 1.184 0.098 -2.333
H 2.552 -2.412 -0.390
H 1.474 -1.499 1.447
H -0.958 -0.511 1.640
H 0.247 0.721 1.873

Saddle point (Å), 61.6 kcal/mol above the start
C -1.572 1.862 0.449
C -0.661 0.757 -0.002
N -0.542 0.566 -1.257
C 0.345 -0.462 -1.791
C 1.188 -1.127 -0.766
O 2.295 -1.719 -1.019
C 0.935 -1.084 0.617
C 0.008 -0.010 1.123
H -1.013 2.593 1.035
H -2.358 1.469 1.094
H -2.018 2.352 -0.410
H -0.262 -1.227 -2.284
H 0.963 -0.011 -2.565
H 2.320 -1.515 0.277
H 0.809 -2.083 1.029
H -0.790 -0.423 1.746
H 0.524 0.716 1.757

Product (Å), -7.3 kcal/mol from the start
C -1.685 1.662 0.475
C -0.638 0.713 -0.023
N -0.605 0.434 -1.265
C 0.431 -0.444 -1.787
C 1.354 -1.136 -0.802
O 2.419 -1.594 -1.147
C 0.836 -1.212 0.606
C 0.315 0.163 1.014
H -1.220 2.486 1.020
H -2.353 1.155 1.172
H -2.260 2.055 -0.357
H -0.055 -1.225 -2.378
H 1.046 0.121 -2.489
H 1.618 -1.582 1.264
H 0.006 -1.925 0.615
H -0.185 0.118 1.981
H 1.146 0.865 1.128

Bond lengths, start to saddle to product (Å; atoms in order): O6–H14 0.96, 1.31, 2.54; C7–H14 2.45, 1.49, 1.09